Calculated relative energies of isomers, kJ/mol (gas phase, no zero-point energy; best shapes found; from a machine-learned potential, ±2 kJ/mol)

CCCC(=O)CCl  0
CC(C)/C(O)=C/Cl  20
C[C@@H]1C[C@]1(O)CCl  70